Loss of hydrogen chloride: 10 computed examples (gas phase, no zero-point energy; products apart; closed-shell steps only; machine-learned potential, ±0.6 kcal/mol)

barrier, reaction energy in kcal/mol
CC(F)CCCl>>Cl.FC1CCC1  91.5  24.3
CCC(Cl)(NC)SCCl>>C/C=C(\NC)SCCl.Cl  27.5  17.0
CC/C(C)=C(\N)C(=O)Cl>>C=C(CC)C(N)=C=O.Cl  45.8  32.1
ClC12CC=NC1=CNC2>>C1=Nc2c[nH]cc2C1.Cl  19.2  -3.9
CC(F)CCCl>>C=CC(C)F.Cl  63.5  20.8
COC/C(N)=C/Cl>>COCC=C=N.Cl  86.8  26.9
Cc1ncoc(=O)c1CCl>>C=c1ncoc(=O)c1=C.Cl  48.9  27.3
C/C(COCS)=C(/Cl)C(C)C>>CC(C)=C=C(C)COCS.Cl  63.2  27.1
C=C(C1CC1)C(N)(S)Cl>>C=C(C(=N)S)C1CC1.Cl  20.4  8.2
CC(=O)OCNC(N)(Cl)CN>>CC(=O)OCN/C(N)=C/N.Cl  75.7  21.4